Lowest calculated barriers found (gas phase, electronic energies; products apart; from a machine-learned potential, ±0.02 eV)

CC(C)C(C)(N)C=S
* C/C(N)=C/S.C=CC, ΔE +0.77 eV, activation energy 1.63 eV
* CC(C)[C@@]1(C)N[C@H]1S, ΔE +0.47 eV, activation energy 1.83 eV
* CC(C)[C@@]1(C)N[C@@H]1S, ΔE +0.48 eV, activation energy 1.83 eV
* C=S.CC(C)=C(C)N, ΔE +1.08 eV, activation energy 2.26 eV
* CC(C)C(C)([NH3+])[C-]=S, ΔE +2.62 eV, activation energy 2.67 eV
* CC(C)C(=N)CCS, ΔE -0.24 eV, activation energy 2.70 eV
* CC(C)[C@@]1(N)C[C@@H]1S, ΔE +0.34 eV, activation energy 2.82 eV
* CC(C)=C(C)C=S.N, ΔE +0.43 eV, activation energy 3.15 eV